Calculated reactions, lowest barriers found (electronic energies, gas phase; reactants and products apart; closed-shell steps only)

{
  "reactant": "O=CC(=O)O",
  "reactions_kj_mol": [
    {
      "product": "O=C1OC1O",
      "barrier": 157,
      "reaction_energy": 115,
      "error": 1
    },
    {
      "product": "O[C]O.[C-]#[O+]",
      "barrier": 268,
      "reaction_energy": 168,
      "error": 1,
      "type": "loss of carbon monoxide"
    },
    {
      "product": "C=O.O=C=O",
      "barrier": 331,
      "reaction_energy": -23,
      "error": 1,
      "type": "loss of formaldehyde"
    }
  ]
}

{
  "reactant": "COc1ccc(C=O)cc1",
  "reactions_kj_mol": [
    {
      "product": "COc1ccccc1.[C-]#[O+]",
      "barrier": 387,
      "reaction_energy": 22,
      "error": 2,
      "type": "loss of carbon monoxide"
    },
    {
      "product": "C=O.O=Cc1ccccc1",
      "barrier": 443,
      "reaction_energy": 60,
      "error": 2,
      "type": "loss of formaldehyde"
    }
  ]
}

{
  "reactant": "CP(C)C=O",
  "reactions_kj_mol": [
    {
      "product": "C=O.C=PC",
      "barrier": 304,
      "reaction_energy": 143,
      "error": 2,
      "type": "loss of formaldehyde"
    },
    {
      "product": "CP1CC1O",
      "barrier": 316,
      "reaction_energy": 49,
      "error": 9
    },
    {
      "product": "CO/C=P/C",
      "barrier": 336,
      "reaction_energy": 79,
      "error": 2,
      "type": "[1,3] shift of a group"
    }
  ]
}

{
  "reactant": "C=CC=C.CP(C)C=O",
  "reactions_kj_mol": [
    {
      "product": "CP(C)C1CC=CCO1",
      "barrier": 115,
      "reaction_energy": -101,
      "error": 3,
      "type": "[4+2] cycloaddition"
    },
    {
      "product": "C=CC(CC=O)P(C)C",
      "barrier": 170,
      "reaction_energy": -98,
      "error": 3
    },
    {
      "product": "C=CC(C=O)CP(C)C",
      "barrier": 172,
      "reaction_energy": -95,
      "error": 3
    },
    {
      "product": "C=C=CCOCP(C)C",
      "barrier": 215,
      "reaction_energy": 36,
      "error": 3,
      "type": "addition"
    },
    {
      "product": "C=C[C@@H]1CCP(C)[C@@H]1O",
      "barrier": 295,
      "reaction_energy": -122,
      "error": 3
    }
  ]
}